Computed reactions, easiest found (gas phase, no zero-point energy; products apart; closed-shell steps only; ±3 kJ/mol)

{"reactant": "CC[C@H](C)[Si@](C)(/C=C/N)CCl", "reactions_kj_mol": [{"product": "CC[C@H](C)[Si@@](C)(CCl)CC=N", "reaction_energy": 0, "barrier": 273, "type": "[1,3] hydrogen shift"}, {"product": "CC[C@H](C)C[Si@@](C)(Cl)/C=C/N", "reaction_energy": -149, "barrier": 331}, {"product": "C/[Si](=C/CN)CCl.C=CCC", "reaction_energy": 256, "barrier": 337}, {"product": "C[C@H]1[C@H](C)[Si@@](C)(CCl)C[C@H]1N", "reaction_energy": -33, "barrier": 410}]}